Calculated reaction energies (electronic energies, gas phase; relative to separate molecules; products apart, ions in contact; machine-learned potential)

Start: C=N/C=C/C(N)O

| product | reaction energy (eV) | kind |
|---|---|---|
| C=N/C=C/C=O.N | 0.31 ± 0.02 | loss of ammonia |
| C=N/C=C/C=N.O | 0.41 ± 0.02 | loss of water |
| C=NC=C=CN.O | 1.27 ± 0.02 | loss of water |
| C=N/C=[C-]/C([NH3+])O | 2.79 ± 0.02 | [1,3] hydrogen shift |
| C=NC[C@H]1N[C@@H]1O | 0.74 ± 0.02 |  |
| C/N=C/C=C(\N)O | -0.69 ± 0.02 | [1,5] hydrogen shift |

---

Start: C=C(C)SCBr.C=NC=C=NS

| product | reaction energy (eV) | kind |
|---|---|---|
| CC1(SCBr)CCN=C/C1=N\S | -2.58 ± 0.04 | [4+2] cycloaddition |
| CC1(SCBr)CN=C/C(=N\S)C1 | -2.53 ± 0.04 | [4+2] cycloaddition |
| C=C(C)/[S+]=C\Br.C=N/C=C/[N-]S | 1.52 ± 0.09 | hydrogen transfer between molecules |

---

Start: C=C1NN2CC12.C=NC(=S)Cl

| product | reaction energy (eV) | kind |
|---|---|---|
| C=N[C@](S)(Cl)CC1=NN2C[C@H]12 | -0.91 ± 0.03 | addition |

---

Start: C=N/C(NCC(C)C)=C(\C)O

| product | reaction energy (eV) | kind |
|---|---|---|
| CC(C)CNC1=NCC1(C)O | -0.18 ± 0.03 | ring closure (ring of 4) |
| C=C(O)/C(=N\C)NCC(C)C | -0.17 ± 0.03 | [1,5] hydrogen shift |
| C.C=NC(=C=O)NCC(C)C | 1.03 ± 0.03 | loss of methane |

---

Start: O=C=C1CC=NC(=O)O1

| product | reaction energy (eV) | kind |
|---|---|---|
| O=C=NC1CC(=O)C1=O | -0.53 ± 0.03 | [3,3] sigmatropic shift |
| O=C1CC=NC1=O.[C-]#[O+] | -0.68 ± 0.03 | loss of carbon monoxide |
| O=C=N/C=C\C(O)=C=O | -0.02 ± 0.03 |  |
| O=C=C1C=CN=C(O)O1 | 0.08 ± 0.03 | [1,5] hydrogen shift |

---

Start: FC#CC1=C2SC2N1

| product | reaction energy (eV) | kind |
|---|---|---|
| N=C(C#CF)C1=CS1 | -1.28 ± 0.02 | ring opening |